Calculated start, saddle point and product (gas phase, no zero-point energy; ±0.5 kcal/mol)

O=CC([SiH3])C(=S)S → O/C=C\[SiH3].S=C=S

Reactant (Å):
O -2.151 -0.466 0.466
C -1.251 -0.896 -0.219
C 0.207 -0.560 -0.102
Si 0.513 0.968 -1.215
C 0.832 -0.305 1.243
S 2.350 -0.818 1.559
S -0.010 0.629 2.437
H -1.476 -1.576 -1.057
H 0.779 -1.358 -0.581
H 1.966 1.168 -1.311
H -0.068 0.671 -2.538
H -0.161 2.128 -0.612
H -1.199 0.675 1.812

Transition state (Å), 26.5 kcal/mol above it:
O -2.016 -0.286 0.546
C -1.135 -0.994 -0.106
C 0.155 -0.573 -0.393
Si 0.486 1.150 -1.077
C 0.977 -0.347 1.332
S 2.304 -1.250 1.350
S 0.163 0.741 2.240
H -1.482 -1.996 -0.333
H 0.743 -1.347 -0.872
H 1.804 1.624 -0.633
H 0.465 1.037 -2.549
H -0.593 2.048 -0.637
H -1.540 0.451 1.015

Product (Å), at -2.0 kcal/mol:
O -2.152 -0.300 0.316
C -1.211 -1.075 -0.272
C -0.102 -0.664 -0.904
Si 0.424 1.087 -1.145
C 1.521 -0.205 2.256
S 2.576 -1.247 1.798
S 0.462 0.840 2.701
H -1.470 -2.120 -0.170
H 0.521 -1.457 -1.299
H 1.714 1.368 -0.485
H 0.551 1.413 -2.578
H -0.598 1.993 -0.560
H -1.901 0.625 0.225

Changing bonds at start, saddle and product (Å; atoms numbered as listed): C3–C5 1.50, 1.92, 3.58; S7–H13 1.34, 2.12, 3.43; O1–H13 2.00, 1.00, 0.96